Calculated relative energies of isomers, kcal/mol (gas phase, electronic energies; best shapes found; ±0.7 kcal/mol)

O=C(CCCO)CC(O)[N+](=O)[O-]  0.0
O=NOC(O)CC(=O)CCCO  1.0
O=CCC(O)(CCCO)ON=O  5.3

---

C[C@]1(S)CC[C@@H](C(N)=O)C1  0.0
C[C@]12CC[C@H](C1)[C@@](N)(O)S2  9.8
C[C@]1(S)CC[C@@H](C(=N)O)C1  13.0
CC1=CC[C@@H]([C@@](N)(O)S)C1  24.3
C=C1CC[C@@H]([C@@](N)(O)S)C1  28.6